Computed reactant, transition state and product (gas phase, no zero-point energy; ±0.02 eV)

CCC(N)/N=C\Cl → C#N.CCC=[NH2+].[Cl-]

Reactant (Å):
C -1.6 1.2 0.2
C -1.3 -0.2 -0.3
C 0.1 -0.6 -0.0
N 0.4 -0.6 1.4
N 1.1 0.2 -0.8
C 2.2 -0.2 -1.1
Cl 2.9 -1.8 -0.7
H -0.9 2.0 -0.3
H -1.6 1.3 1.2
H -2.6 1.5 -0.1
H -2.0 -0.9 0.1
H -1.4 -0.2 -1.4
H 0.3 -1.7 -0.3
H 1.3 -0.9 1.6
H 0.4 0.4 1.7
H 2.9 0.4 -1.7

Transition state (Å), 1.01 eV above it:
C -1.6 1.3 0.3
C -1.4 -0.1 -0.3
C -0.0 -0.7 -0.0
N 0.5 -0.6 1.2
N 1.0 0.3 -1.3
C 2.2 0.0 -1.4
Cl 3.1 -1.6 -0.0
H -0.8 1.9 -0.1
H -1.5 1.3 1.4
H -2.5 1.6 0.0
H -2.1 -0.8 0.2
H -1.5 -0.1 -1.3
H 0.2 -1.6 -0.5
H 1.4 -1.1 1.3
H 0.3 0.2 1.7
H 3.1 0.2 -1.8

Product (Å), at 0.25 eV:
C -1.7 1.1 0.8
C -1.4 -0.1 -0.0
C -0.0 -0.7 0.1
N 0.8 -0.3 0.9
N 0.9 0.5 -2.6
C 1.9 -0.0 -2.2
Cl 3.3 -1.6 0.2
H -1.0 1.9 0.6
H -1.6 0.9 1.9
H -2.7 1.5 0.6
H -2.1 -0.9 0.1
H -1.5 0.1 -1.1
H 0.2 -1.6 -0.5
H 1.8 -0.8 0.8
H 0.7 0.5 1.5
H 2.7 -0.5 -1.8

Bond lengths, start to saddle to product (Å; atoms in order): C3–N5 1.48, 1.93, 3.12; C6–Cl7 1.77, 2.33, 3.25


CB1C=C(C)OCN1O → C=C=CB(C)N(O)CO

Reactant (Å):
C -0.7 -0.4 -2.5
B -0.0 -0.2 -1.1
C -0.2 1.0 -0.2
C -0.1 0.9 1.1
C -0.6 1.8 2.2
O 0.4 -0.2 1.7
C 1.3 -0.9 0.8
N 0.7 -1.2 -0.4
O 1.0 -2.5 -1.0
H -1.7 -0.4 -2.5
H -0.3 -1.3 -3.0
H -0.4 0.5 -3.2
H -0.7 2.0 -0.6
H 0.3 2.1 2.8
H -1.0 2.7 1.7
H -1.3 1.3 2.8
H 2.2 -0.3 0.7
H 1.5 -1.9 1.3
H 0.2 -3.0 -0.8

Transition state (Å), 3.63 eV above it:
C -0.8 -0.7 -2.5
B -0.3 -0.3 -1.1
C -0.7 1.0 -0.3
C -0.6 1.3 0.9
C -0.4 2.0 2.1
O 0.2 -0.3 1.8
C 1.2 -0.7 0.9
N 0.7 -1.1 -0.4
O 1.3 -2.2 -0.9
H -1.9 -0.8 -2.4
H -0.4 -1.6 -2.9
H -0.6 0.1 -3.2
H -1.2 1.8 -0.9
H 0.3 0.8 2.3
H 0.3 2.9 2.0
H -1.2 2.1 2.8
H 2.0 0.1 0.8
H 1.7 -1.6 1.3
H 0.8 -2.9 -0.6

Product (Å), at 1.11 eV:
C -0.9 -0.6 -2.4
B -0.1 -0.1 -1.1
C -0.3 1.4 -0.7
C -0.5 1.8 0.6
C -0.7 2.1 1.8
O 0.8 -1.1 2.1
C 1.5 -0.6 0.9
N 0.7 -1.0 -0.3
O 0.7 -2.3 -0.6
H -1.9 -0.7 -2.2
H -0.5 -1.6 -2.7
H -0.8 0.0 -3.2
H -0.4 2.2 -1.4
H 0.1 -0.4 2.2
H 0.2 2.4 2.5
H -1.7 2.1 2.3
H 1.7 0.4 0.9
H 2.4 -1.2 0.8
H 0.2 -2.7 0.2

Changing bonds at start, saddle and product (Å; atoms numbered as listed): C4–O6 1.37, 1.97, 3.44; C5–H14 1.09, 1.38, 2.65; O6–H14 2.64, 1.27, 0.96


N[C@H]1N[C@@H]1Br → N=CC(N)Br

Reactant (Å):
N -0.1 -1.2 0.9
C -0.2 -0.5 -0.3
N -0.8 0.8 -0.4
C 0.6 0.8 -0.4
Br 1.5 1.3 -2.0
H -1.0 -1.7 1.1
H 0.1 -0.7 1.7
H -0.3 -1.1 -1.2
H -1.2 1.2 0.5
H 1.2 1.1 0.5

Transition state (Å), 0.88 eV above it:
N 0.2 -1.4 0.8
C -0.1 -0.6 -0.2
N -1.2 1.2 -0.4
C 0.1 0.8 -0.2
Br 1.6 1.2 -1.8
H -0.2 -2.3 0.9
H 0.7 -1.1 1.6
H -0.7 -1.0 -1.0
H -1.4 1.9 0.3
H 0.8 1.2 0.6

Product (Å), at -0.86 eV:
N 0.4 -1.4 0.6
C 0.0 -0.4 -0.4
N -1.5 1.4 -0.1
C -0.4 0.9 0.2
Br 1.5 0.1 -1.6
H 0.7 -2.2 0.2
H 1.2 -1.0 1.2
H -0.7 -0.8 -1.0
H -1.7 2.2 0.4
H 0.3 1.3 0.9

Changing bonds at start, saddle and product (Å; atoms numbered as listed): C2–N3 1.48, 2.03, 2.39; C4–Br5 1.91, 2.18, 2.80; C2–Br5 2.96, 2.96, 2.03